Reactions found by calculation (electronic energies, gas phase; from a machine-learned potential)

reactant: C[C@](S)(Cl)[C@@:1]1([OH:2])C(=[S:4])[CH2:3]1
product: CC(S)(Cl)[C:1](C(=[CH2:3])[SH:4])=[O:2]
bonds: broken C1–C3, O2–H5; formed S4–H5
barrier: 60 ± 3 kJ/mol
reaction energy: -111 ± 3 kJ/mol

reactant: C[C@](S)(Cl)[C@@:1]1(O)C(=[S:3])[CH2:2]1
product: C[C@](S)(Cl)[C@:1]1(O)C(=[CH2:2])[S:3]1
bonds: broken C1–C2; formed C1–S3
barrier: 89 ± 3 kJ/mol
reaction energy: -55 ± 3 kJ/mol

reactant: C[C@:1]([C@]1(O)CC1=S)([SH:2])[Cl:3]
product: C[C-:1](C1(O)CC1=S)[SH+:2][Cl:3]
bonds: broken C1–Cl3; formed S2–Cl3
barrier: 150 ± 3 kJ/mol
reaction energy: 123 ± 3 kJ/mol


reactant: CN1CC2=C[CH2:1][CH:2]2C1
product: CN1CC(C=[CH2:1])=[CH:2]C1
bonds: broken C1–C2
barrier: 121 ± 2 kJ/mol
reaction energy: -97 ± 2 kJ/mol

reactant: C[N:1]1[CH2:2]C2=[CH:3]CC2[CH2:4]1
product: C/[N:1]=[CH:4]/C1C[CH2:3]C1=[CH2:2]
bonds: broken N1–C2, C4–H5; formed C3–H5
barrier: 250 ± 2 kJ/mol
reaction energy: -43 ± 2 kJ/mol

reactant: CN1CC2=C[CH2:1][CH:2]2[CH2:3]1
product: CN(CC1=C[CH:1]=[CH:2]1)[CH3:3]
bonds: broken C1–H4, C2–C3; formed C3–H4
barrier: 422 ± 9 kJ/mol
reaction energy: 173 ± 2 kJ/mol


reactant: CC(C)C1=[C:1](C)[N:2]1[OH:3]
product: CC(C)C1=[N:2][C:1]1(C)[OH:3]
bonds: broken N2–O3; formed C1–O3
barrier: 81 ± 3 kJ/mol
reaction energy: -227 ± 2 kJ/mol

reactant: CC1=[C:1](C(C)C)[N:2]1[OH:3]
product: CC1=[N:2][C:1]1(C(C)C)[OH:3]
bonds: broken N2–O3; formed C1–O3
barrier: 84 ± 2 kJ/mol
reaction energy: -227 ± 2 kJ/mol

reactant: CC(C)C1=[C:1](C)N1[OH:2]
product: CC(C)C1=[N+]([O-:2])[CH:1]1C
bonds: broken O2–H3; formed C1–H3
barrier: 255 ± 3 kJ/mol
reaction energy: -7 ± 2 kJ/mol